[4+2] cycloaddition, calculated (gas phase, electronic energies; relative to separate molecules; machine-learned potential)

(barrier, reaction energy; kcal/mol)
C=CCF.Oc1ccccc1>>OC1=C[C@H]2C=C[C@@H]1C[C@H]2CF  34.0 ± 0.8  -1.0 ± 0.8
C#CC=C.c1ccncc1>>C1=CC[C@H]2N=CC=C[C@H]2C=1  43.4 ± 0.7  15.2 ± 0.7
C=CBr.Oc1ccccc1>>OC1=C[C@H]2C=C[C@@H]1C[C@@H]2Br  36.0 ± 0.7  -2.4 ± 0.7
C#CC=C.C=C/C=C/OC>>C=CC1=CC(OC)C=CC1  25.1 ± 0.4  -55.6 ± 0.4
C#CC=C.c1ccncc1>>C1=CC[C@H]2C=CN=C[C@H]2C=1  43.8 ± 0.7  16.1 ± 0.7
C=CS.c1cc[nH]c1>>S[C@H]1C[C@@H]2C=C[C@H]1N2  26.1 ± 0.6  -5.3 ± 0.6
C=CC=C.C=Cc1ccc(C)cc1>>C=C[C@]12C=CC(C)=C[C@H]1CC=CC2  39.6 ± 0.7  -5.8 ± 0.5
C=CC(=C)C.C=CC(F)(F)F>>CC1=CCCC(C(F)(F)F)C1  21.4 ± 0.8  -48.3 ± 0.8
C=CCCO.Oc1ccccc1>>OCC[C@H]1C[C@@H]2C=C[C@H]1C=C2O  37.3 ± 0.5  2.9 ± 0.5
C=Cc1ccc(C#N)cc1.c1c[nH]cn1>>N#CC1=C[C@H]2C(=CC[C@@H]3N=CN[C@H]23)C=C1  37.3 ± 1.1  4.3 ± 1.1
C=CCOC.c1ccncc1>>COC[C@H]1C[C@H]2C=C[C@@H]1N=C2  28.4 ± 0.8  -7.1 ± 0.8
C=CC(=C)C.C=COC>>COC1CC=C(C)CC1  26.6 ± 0.4  -41.0 ± 0.4
C=CC1CO1.c1ccncc1>>C1=CN2C=CC1C[C@H]2[C@@H]1CO1  43.3 ± 0.8  14.6 ± 0.8
C1=CCC=C1.C=Cc1ccc(Cl)cc1>>C=C[C@]12C=CC(Cl)=C[C@H]1[C@@H]1C=C[C@H]2C1  30.6 ± 1.1  7.4 ± 1.0
C=Cc1ccco1.c1c[nH]cn1>>C1=C[C@H]2C(=CC[C@@H]3NC=N[C@H]23)O1  33.8 ± 0.9  -5.4 ± 0.8
C=CCOC.c1ccncc1>>COCC1CN2C=CC1C=C2  43.0 ± 0.8  12.7 ± 0.8
C=Cc1cccs1.c1cc[nH]c1>>C1=C[C@H]2N[C@@H]1C[C@H]2c1cccs1  27.2 ± 0.8  -2.2 ± 0.8
C=CC=C.C=CCN>>NCC1CC=CCC1  23.7 ± 0.6  -43.9 ± 0.6
C=Cc1ccc(C)cc1.c1ccncc1>>CC1=C[C@H]2C(=CC[C@@H]3N=CC=C[C@H]23)C=C1  42.7 ± 1.1  16.3 ± 1.1
C=CC=C.C=CCOC>>COCC1CC=CCC1  22.8 ± 0.4  -45.2 ± 0.4
C=C[SiH3].c1ccncc1>>[SiH3]C1CC2C=CN1C=C2  42.5 ± 0.7  17.1 ± 0.7
C#CC=C.c1ccncc1>>C#C[C@H]1C[C@@H]2C=C[C@H]1N=C2  30.8 ± 0.7  -2.6 ± 0.7
C=Cc1ccco1.O=CO>>O[C@H]1OCC=C2OC=C[C@H]21  40.4 ± 0.4  10.6 ± 0.4
C=CC=C.C=Cc1ccc(N)cc1>>C=C[C@]12C=CC(N)=C[C@H]1CC=CC2  38.8 ± 0.9  -5.2 ± 0.9
C#N.C=Cc1ccc(F)cc1>>FC1=CC2N=CCC=C2C=C1  33.0 ± 0.8  3.8 ± 0.8